Calculated reaction energies (gas phase, electronic energies; products apart; closed-shell steps only)

reaction, reaction energy (kcal/mol)
C[C@@H]([SiH3])[C@](C)(F)[C@H]1CO1>>C/C=C(\C)C1CO1.F[SiH3]  -19 ± 1
C[C@@H]([SiH3])[C@](C)(F)[C@H]1CO1>>C/C([SiH3])=C(/C)C1CO1.F  +15 ± 1
C[C@@H]([SiH3])[C@](C)(F)[C@H]1CO1>>CC(=O)[C@@](C)(F)[C@@H](C)[SiH3]  -30 ± 1
C[C@@H]([SiH3])[C@](C)(F)[C@H]1CO1>>C[C@@H]([SiH3])[C@](C)(F)CC=O  -22 ± 1
C[C@@H]([SiH3])[C@](C)(F)[C@H]1CO1>>C[C@H]1[SiH2]OCC[C@@]1(C)F  -63 ± 1
CC1(F)CC(=N)C1>>CC1=CC(=N)C1.F  +16 ± 1
CC1(F)CC(=N)C1>>C=C(C)F.C=C=N  +30 ± 1
CC1(F)CC(=N)C1>>C=C1CC(=N)C1.F  +20 ± 1
CC1(F)CC(=N)C1>>CC1(F)C=C(N)C1  +3 ± 1
CC1(F)CC(=N)C1>>CC(C)(F)CC#N  -23 ± 1
BC(=C=N)SCN>>[BH2-]=C1SC[NH2+]C1=N  +5 ± 1
BC(=C=N)SCN>>BC(S)=C=N.C=N  +25 ± 1
BC(=C=N)SCN>>C=N.N=C1C2[BH2-][S+]12  +25 ± 1
BC(=C=N)SCN>>[BH2-]=C(C#N)[SH+]CN  +7 ± 1
BC(=C=N)SCN>>N#CC1[BH2-][S+]1CN  -22 ± 1
C/C=C(\C)C(=O)/C=C/N>>CC1=C(/C=C/N)OC1C  +26 ± 1
C/C=C(\C)C(=O)/C=C/N>>C/C=C(\C)C(=O)CC=N  +3 ± 1
C/C=C(\C)C(=O)/C=C/N>>CCC1(C)C(=O)/C1=C/N  +33 ± 1
C/C=C(\C)C(=O)/C=C/N>>C=C/C(C)=C(O)\C=C\N  +12 ± 1
CNOC(O)O>>CNO.O=CO  +4 ± 1
CNOC(O)O>>CNOC=O.O  +2 ± 1
CNOC(O)O>>C=N.OC(O)O  -17 ± 1
CNOC(O)O>>CNOC(=O)O.[H][H]  +8 ± 1
CCC#CC(=S)C(=O)F>>CC=C=C=C(S)C(=O)F  +3 ± 1
CCC#CC(=S)C(=O)F>>O=C(F)C(S)=C=C1CC1  +13 ± 1
CCC#CC(=S)C(=O)F>>CCC1=C=C2SC2(F)O1  +74 ± 2
CCC#CC(=S)C(=O)F>>O=C(F)C1=C(C2CC2)S1  +18 ± 1
CCC#CC(=S)C(=O)F>>CC=C=C=C=S.O=CF  +27 ± 1
CCC#CC(=S)C(=O)F>>C=C=C=C(SC)C(=O)F  +6 ± 1
OCC[BH-]1C[SH+]1>>B1CS1.CCO  +10 ± 1
OCC[BH-]1C[SH+]1>>CSBCCO  -18 ± 1
OCC[BH-]1C[SH+]1>>CB(S)CCO  -31 ± 1
OCC[BH-]1C[SH+]1>>C=C[BH-]1C[SH+]1.O  +10 ± 1
OCC[BH-]1C[SH+]1>>C=O.C[BH-]1C[SH+]1  +17 ± 1
CCN(N)C(C)(C)OC>>C/C=N/C(C)(C)OC.N  -14 ± 1
CCN(N)C(C)(C)OC>>C=C(C)OC.CCNN  +20 ± 1
CCN(N)C(C)(C)OC>>CCN=N.COC(C)C  +16 ± 1